Isomers, calculated energies in kcal/mol (electronic energies, gas phase; best shapes found)

| isomer | energy |
|---|---|
| CC1(O)C[NH+]=C=CN1[O-] | 0.0 |
| CC1(O)C[N+]#CCN1[O-] | 9.9 ± 2.1 |
| CC1(O)CN=C=CN1O | 14.1 ± 0.6 |

| isomer | energy |
|---|---|
| BOC(O)CC(C)(C)C | 0.0 |
| [BH3-]OC(=[OH+])CC(C)(C)C | 14.3 ± 0.6 |
| [BH3-][O+]([C]O)C(C)(C)CC | 80.2 ± 0.6 |